Computed activation energies (gas phase, electronic energies; from a machine-learned potential, ±0.6 kcal/mol)

Reactant: CC(C)C(=S)OC=O
Product: CC(C)C(=O)SC=O
Barrier: 16.7 kcal/mol

Reactant: CC(C)C(=S)OC=O
Product: CC(C)=C=S.O=CO
Barrier: 45.0 kcal/mol

Reactant: CC(C)C(=S)OC=O
Product: CC(C)C=S.O=C=O
Barrier: 56.8 kcal/mol